Calculated reactions, lowest barriers found (gas phase, electronic energies; reactants and products apart; closed-shell steps only; machine-learned potential, ±0.6 kcal/mol)

Start: COCC(=O)O.NN
- COCC(=O)NN.O: Ea = 37.5 kcal/mol; energy change -9.6 kcal/mol
- NN.OC1(O)COC1: Ea = 63.0 kcal/mol; energy change 24.9 kcal/mol
Start: C=CCCC(=O)O.NN
- C=CCCC(=O)NN.O: Ea = 41.7 kcal/mol; energy change -6.7 kcal/mol
Start: C#CCC(=O)O.NN
- C#CCC(O)(O)NN: Ea = 29.9 kcal/mol; energy change -6.7 kcal/mol
- NNC1(O)CC=CO1: Ea = 62.0 kcal/mol; energy change -26.8 kcal/mol
Start: CCCC(=O)O.NN
- CCCC(O)(O)NN: Ea = 35.2 kcal/mol; energy change -1.9 kcal/mol
- CCCC(=O)NN.O: Ea = 39.1 kcal/mol; energy change -6.4 kcal/mol
Start: NCC(=O)O.NN
- NCC(O)(O)NN: Ea = 30.7 kcal/mol; energy change -5.1 kcal/mol
Start: CSCC(=O)O.NN
- CSCC(O)(O)NN: Ea = 35.7 kcal/mol; energy change -4.6 kcal/mol
- CSCC(=O)NN.O: Ea = 42.9 kcal/mol; energy change -8.4 kcal/mol
- CSC.NNC(=O)O: Ea = 69.8 kcal/mol; energy change -11.3 kcal/mol